Calculated reactions, lowest barriers found (gas phase, no zero-point energy; reactants and products apart; closed-shell steps only)

reaction, barrier, reaction energy (kcal/mol)
OC1=C(F)C1O.[O-]C1=C=[N+]=CN1 >> O=C1NC=N[C@H]1[C@]1(O)C(O)=C1F  -7.1 ± 2.2  -98.6 ± 2.2
C=CNCC(C)(O)F >> C=CNCC(C)=O.F  44.2 ± 0.6  10.4 ± 0.6
C=CNCC(C)(O)F >> C=CN/C=C(/C)O.F  59.8 ± 0.6  19.2 ± 0.6
C=CNCC(C)(O)F >> C=CNCC(=C)O.F  60.0 ± 0.6  22.8 ± 0.6
C=CNCC(C)(O)F >> C/C=N/CC(C)(O)F  66.3 ± 0.6  -2.8 ± 0.6
C=CNCC(C)(O)F >> C=CNCC(=C)F.O  81.2 ± 0.6  27.2 ± 0.6
C=CNCC(C)(O)F >> C=CNC.CC(=O)F  90.5 ± 0.6  8.7 ± 0.6
C=CNCC(C)(O)F >> C.C=CNCC(=O)F  90.8 ± 0.6  9.0 ± 0.6
CCC(=O)C(OC)OC >> C=O.CC/C(O)=C\OC  58.8 ± 0.4  26.3 ± 0.4
CCC(=O)C(OC)OC >> C/C=C(/O)C(OC)OC  73.0 ± 0.4  9.0 ± 0.4
CCC(=O)C(OC)OC >> C/C=C(\O)C(OC)OC  75.7 ± 0.4  6.5 ± 0.4
CCC(=O)C(OC)OC >> CCC(O)=C(OC)OC  75.8 ± 0.4  8.8 ± 0.4